Calculated relative energies of isomers, kcal/mol (electronic energies, gas phase; best shapes found; ±0.6 kcal/mol)

CC1=[NH+]C2([BH2-]O1)CCC2  0.0
B[C@H]1CC[C@@H]1NC(C)=O  23.3
[BH3-]C1CC/C1=[NH+]\C(C)=O  41.8

C=C1C[C@H]2N[C@H](CO2)S1  0.0
C=C(C)SC1COC=N1  4.2
CC(=S)CC1N=CCO1  4.8
C=C(S)CC1N=CCO1  10.1
CC(=S)C/C=N\CC=O  14.5
CC(=S)/C=C/N=C\CO  19.2

C[C@H](O)[C@@H]1CC[C@H](N)C1  0.0
C[C@H]1CC[C@@H](N)CCO1  7.7
C=C[C@H](N)CC[C@H](C)O  17.2

CC1=C(CN)CNC1C  0.0
C=C[C@]1(C)C[C@@H]1NCN  26.2
C=C=C(C)C(C)NCN  28.2

CC1NCCO1  0.0
C/C=N/CCO  5.5
C=CNCCO  11.1

CCC1=C(Br)O[C@H](CC)[C@@H]1C  0.0
C/C=C(/CC)[C@]1(Br)O[C@@H]1CC  19.2
C/C=C\OC(Br)=C(CC)CC  19.3

CC(CN)OC=O  0.0
NCCCOC=O  3.6
OC1CNCOC1  19.0
NCC1COCO1  20.6
COCC(=O)CN  22.6
N/C=C/COCO  25.8
C=C(CN)OCO  26.2
NC/C=C/OCO  28.5
[NH3+]C[C-]1COCO1  88.6

C=C(O)C(C=S)N1CS1=O  0.0
O=C1C[C@H](S)[C@H]1N1CSO1  31.4
C=C(O)C(C=S)[N+](=O)C[S-]  34.5
C=C(O)C(C=S)N1CSO1  39.0

C[C@H]1C(C=S)=NOC[C@@H]1F  0.0
C/C(=C(\C=S)N=O)C(C)F  24.0
C=C(F)[C@@H](C)[C@H](C=S)N=O  31.3
C=CC(F)CON=C=CS  43.3

CCB1C[C@H](C)[C@@H](O)O1  0.0
CB1COC(C(C)C)O1  7.5
CCC[B-]1(C)COC=[O+]1  28.3
C=CCCOB(C)CO  31.3
CC1C=[O+][B-](C)(CO)C1  40.1